[R]CN=C=N ([1,3] hydrogen shift): computed barriers against R (electronic energies, gas phase; closed-shell steps only; lowest routes found; ±0.017 eV)

R = chloromethyl: N=C=NCCCl → N=C/N=C/CCl

barrier, reaction energy (eV)
methylthio: 3.13, -0.01
fluoro: 3.18, 0.03
ethyl: 3.31, 0.13
isopropyl: 3.31, 0.13
chloro: 3.31, 0.18
bromo: 3.36, 0.24
chloromethyl: 3.46, 0.25
H: 3.59, 0.31